Computed reactions, easiest found (electronic energies, gas phase; reactants and products apart; machine-learned potential)

# C#N.C/C=C/[Si](C)(C)C
- C=CC(C=N)[Si](C)(C)C: activation energy 36.0 ± 0.6 kcal/mol, ΔE -8.3 ± 0.6 kcal/mol
- C=CC(N=C)[Si](C)(C)C: activation energy 44.1 ± 0.6 kcal/mol, ΔE 1.1 ± 0.6 kcal/mol
- [C-]#[N+]C(C)C[Si](C)(C)C: activation energy 54.2 ± 0.6 kcal/mol, ΔE -7.8 ± 0.6 kcal/mol
- C/C=C/C=N\[Si](C)(C)C: activation energy 61.1 ± 0.7 kcal/mol, ΔE -21.6 ± 0.6 kcal/mol
- CCC(C#N)[Si](C)(C)C: activation energy 65.3 ± 0.6 kcal/mol, ΔE -31.3 ± 0.6 kcal/mol
- C[Si](C)(C)C1C=NCC1: activation energy 72.2 ± 0.6 kcal/mol, ΔE -22.7 ± 0.6 kcal/mol

* * *

# C=C(C)COC.C=CC=C
- COCC1(C)CC=CCC1: activation energy 24.3 ± 0.4 kcal/mol, ΔE -43.5 ± 0.4 kcal/mol
- C=C(C)COCC/C=C\C: activation energy 54.2 ± 2.0 kcal/mol, ΔE -23.2 ± 0.4 kcal/mol

* * *

# C/C(=C\S(C)=O)CCO
- [CH2-]/C(=C\[S+](C)O)CCO: activation energy 47.8 ± 0.6 kcal/mol, ΔE 22.5 ± 0.6 kcal/mol
- [CH2-][S+](O)/C=C(\C)CCO: activation energy 50.4 ± 0.6 kcal/mol, ΔE 28.8 ± 0.6 kcal/mol
- C.C=C(C=S=O)CCO: activation energy 59.2 ± 0.6 kcal/mol, ΔE 3.5 ± 0.6 kcal/mol
- C/C(=C\[S+](C)O)[CH-]CO: activation energy 62.0 ± 0.6 kcal/mol, ΔE 22.5 ± 0.6 kcal/mol
- CS(=O)CC1(C)CCO1: activation energy 66.1 ± 0.6 kcal/mol, ΔE 3.9 ± 0.6 kcal/mol
- C=C/C(C)=C/S(C)=O.O: activation energy 67.3 ± 0.6 kcal/mol, ΔE 9.1 ± 0.6 kcal/mol
- C[S+](O)[CH-]C1(C)CC1O: activation energy 67.8 ± 0.6 kcal/mol, ΔE 30.9 ± 0.6 kcal/mol
- C[S+]1[CH-]C(CCO)CO1: activation energy 76.5 ± 0.6 kcal/mol, ΔE 27.3 ± 0.7 kcal/mol
- CS(=O)CC1(C)CC1O: activation energy 92.0 ± 0.6 kcal/mol, ΔE 3.7 ± 0.6 kcal/mol

* * *

# C=C(C)N.c1c[nH]cn1
- CC(C)(N)n1ccnc1: activation energy 25.6 ± 0.6 kcal/mol, ΔE -19.5 ± 0.6 kcal/mol
- C[C@]1(N)C[C@@H]2C=N[C@H]1N2: activation energy 31.9 ± 0.6 kcal/mol, ΔE -1.8 ± 0.6 kcal/mol
- CC(=N)CC1CNC=N1: activation energy 42.4 ± 0.7 kcal/mol, ΔE -5.9 ± 0.6 kcal/mol
- C=C(N)CC1CNC=N1: activation energy 47.2 ± 0.6 kcal/mol, ΔE -2.5 ± 0.6 kcal/mol
- CC(=N)CC1CN=CN1: activation energy 47.4 ± 0.7 kcal/mol, ΔE -7.9 ± 0.6 kcal/mol